Easiest reactions found, calculated (electronic energies, gas phase; reactants and products apart; closed-shell steps only)

reaction, reaction energy, barrier (kcal/mol)
CC(=O)CC(C)(O)Br -> Br.CC(=O)CC(C)=O | 13.7 ± 0.6 | 31.5 ± 0.6
CC(=O)CC(C)(O)Br -> Br.CC(=O)/C=C(\C)O | 19.9 ± 0.6 | 37.6 ± 0.6
CC(=O)CC(C)(O)Br -> C=C(C)O.CC(=O)Br | 22.1 ± 0.6 | 39.2 ± 0.6
CC(=O)CC(C)(O)Br -> C=C(O)CC(C)(O)Br | 12.9 ± 0.6 | 74.3 ± 0.6
C#CC(N)CCC -> C=C=CN.C=CC | 22.1 ± 0.5 | 57.9 ± 0.5
C#CC(N)CCC -> CCCC1[C-]=C[NH2+]1 | 56.3 ± 0.5 | 60.2 ± 0.5
C#CC(N)CCC -> CC1CC=C(N)C1 | -36.5 ± 0.5 | 72.1 ± 0.5
C#CC(N)CCC -> C=C1NC1CCC | 4.3 ± 0.5 | 87.5 ± 2.1
C#CC(N)CCC -> C#CC=N.CCC | 19.0 ± 0.5 | 106.5 ± 0.5
N#CCC#CCC(F)F -> F.N#CCC#C/C=C\F | 19.3 ± 0.6 | 67.4 ± 0.6
N#CCC#CCC(F)F -> F.N#CCC#C/C=C/F | 19.7 ± 0.6 | 67.7 ± 0.6
N#CCC#CCC(F)F -> N=C1CC1=C=CC(F)F | 44.9 ± 0.6 | 70.3 ± 0.6
N=C1NNCO1.O=Cc1cnc[nH]1 -> OC(NC1=NNCO1)c1cnc[nH]1 | -14.1 ± 0.9 | 15.2 ± 0.9
C#CON(C)C(O)F -> C=C=O.C=NC(O)F | -53.4 ± 0.6 | 14.8 ± 0.6
C#CON(C)C(O)F -> C#CON(C)C=O.F | 3.7 ± 0.6 | 32.2 ± 0.6
C#CON(C)C(O)F -> C[N+]1(C(O)F)C=[C-]O1 | 39.0 ± 0.7 | 51.6 ± 0.6
C=C(C)C#CCS(C)=O -> C=C=CC(=C)C.C=S=O | 16.2 ± 0.7 | 41.6 ± 0.6
C=C(C)C#CCS(C)=O -> C=C(C)[C-]=C=C[S+](C)O | 22.9 ± 0.6 | 47.0 ± 0.6
C=C(C)C#CCS(C)=O -> C=C(C)C(=O)/C=C\SC | -40.7 ± 0.7 | 74.0 ± 0.6
C=C(C)C#CCS(C)=O -> C=C(C)C1=CC[S+]([CH2-])O1 | -1.9 ± 0.7 | 80.2 ± 0.6
CC1CCC(C)(C)CO1 -> C/C=C/CC(C)(C)CO | 10.9 ± 0.4 | 81.6 ± 0.4
CC1CCC(C)(C)CO1 -> CCCCC(C)(C)C=O | 0.0 ± 0.4 | 87.4 ± 2.0
CC1CCC(C)(C)CO1 -> CC1CCC(C)(C)[CH-][OH+]1 | 78.4 ± 0.4 | 90.0 ± 0.4
CC1CCC(C)(C)CO1 -> CC(=O)CCC(C)(C)C | -6.7 ± 0.4 | 93.3 ± 2.0
C=C(C)C(C)=C=N -> CC1=C(C)C(=N)C1 | -4.3 ± 0.5 | 35.3 ± 0.5
C=C(C)C(C)=C=N -> CC(C)=C(C)C#N | -26.4 ± 0.5 | 39.4 ± 0.5
C=C(C)C(C)=C=N -> C=C(C)C1(C)C=N1 | 18.5 ± 0.5 | 62.5 ± 0.5
C=C(C)C(C)=C=N -> CC(C)=C1CC1=N | 21.8 ± 0.5 | 71.0 ± 0.5
C=C(C)C(C)=C=N -> CC1=[C-][NH2+]C=C1C | 37.0 ± 0.5 | 74.3 ± 0.5